Computed reactions, easiest found (gas phase, electronic energies; relative to separate molecules; machine-learned potential, ±0.5 kcal/mol)

reaction, barrier, reaction energy (kcal/mol)
C=CC=C.COC(=O)COC(C)=O >> COC1(COC(C)=O)CC=CCO1  39.8  -8.6
C=CC=C.COC(=O)COC(C)=O >> C=C=CCC(C)(O)OCC(=O)OC  55.8  +14.4